Isomers, calculated energies in eV (electronic energies, gas phase; best shapes found; from a machine-learned potential, ±0.03 eV)

C=C1CC(=N)SC1=C=CC  0.00
C/C=C1/CC(C)=C1SC#N  0.07
C=C(C)C#CC(C)N=C=S  0.27
C=C(C)C(=C=CC)SC#N  0.35
CC=C=C=C(C)CN=C=S  0.59
C=CC1=C(SC#N)C1(C)C  1.07

C=CC(=O)Cc1ccc(C(F)(F)F)cc1  0.00
C[C@H]1C(=O)[C@H]1c1ccc(C(F)(F)F)cc1  0.97
O=C1CC2=C[C@H]3C[C@@H]1[C@@H]2C=C3C(F)(F)F  1.11

CCC(C)(O)CC(C)=C=NC  0.00
CCC(C)(O)C/C(C)=C1/CN1  0.49
CC[C@](C)(O)C[C@]1(C)[C@@H]2CN21  0.89

CC(O)(C#N)C(N)=O  0.00
CC(O)(C#N)C(=N)O  0.64
C[C@]1(C#N)O[C@]1(N)O  1.28